Calculated reaction energies (gas phase, electronic energies; reactants and products apart; from a machine-learned potential, ±3 kJ/mol)

Reactant: ClC1C=N1.N#CC(=O)N1SC1=O
Product: N#CC(=O)[C@H]1[C@H](Cl)N1SN=C=O
Reaction energy: -174 kJ/mol

Reactant: ClC1C=N1.N#CC(=O)N1SC1=O
Product: N#CC(=O)C1=NC1Cl.O=C=NS
Reaction energy: -67 kJ/mol

Reactant: C=CN=N.S=C(S)C1CC1
Product: C=CN(N)SC(=S)C1CC1
Reaction energy: -50 kJ/mol

Reactant: C=CN=N.S=C(S)C1CC1
Product: SC1(C2CC2)CC=NNS1
Reaction energy: -100 kJ/mol

Reactant: C=CN=N.S=C(S)C1CC1
Product: CC(N=N)SC(=S)C1CC1
Reaction energy: -100 kJ/mol

Reactant: C=CN=N.S=C(S)C1CC1
Product: CC(N=N)SC(S)=C1CC1
Reaction energy: 0 kJ/mol

Reactant: C/C(S)=C/C(C)C[SiH2]Cl
Product: CC(=S)CC(C)C[SiH2]Cl
Reaction energy: -9 kJ/mol

Reactant: C/C(S)=C/C(C)C[SiH2]Cl
Product: C/C=C/C(C)=S.C[SiH2]Cl
Reaction energy: 54 kJ/mol

Reactant: C/C(S)=C/C(C)C[SiH2]Cl
Product: C/C=C\C(C)=S.C[SiH2]Cl
Reaction energy: 74 kJ/mol

Reactant: C/C(S)=C/C(C)C[SiH2]Cl
Product: C.CC(=S)/C=C/C[SiH2]Cl
Reaction energy: 64 kJ/mol

Reactant: C/C(S)=C/C(C)C[SiH2]Cl
Product: C.CC(=S)/C=C\C[SiH2]Cl
Reaction energy: 54 kJ/mol

Reactant: C/C(S)=C/C(C)C[SiH2]Cl
Product: C/C=C\C(C)S.C=[SiH]Cl
Reaction energy: 199 kJ/mol

Reactant: C/C(S)=C/C(C)C[SiH2]Cl
Product: C.CC(C=C=S)C[SiH2]Cl
Reaction energy: 94 kJ/mol